Lowest calculated barriers found (electronic energies, gas phase; reactants and products apart; from a machine-learned potential)

From CC(S)(C=O)OC=S
→ CC(=S)C=O.O=CS: barrier 109 ± 2 kJ/mol   ΔE 34 ± 2 kJ/mol
→ C=C(S)C=O.O=CS: barrier 155 ± 2 kJ/mol   ΔE 33 ± 2 kJ/mol
→ C/C(S)=C/O.O=C=S: barrier 182 ± 9 kJ/mol   ΔE -86 ± 2 kJ/mol
→ CC(=S)C=O.OC=S: barrier 214 ± 2 kJ/mol   ΔE 38 ± 2 kJ/mol

* * *

From C=NC1=CC1C.OC1OCNP1
→ C=N[C@]1(O[C@@H]2OCNP2)C[C@@H]1C: barrier 154 ± 4 kJ/mol   ΔE -176 ± 4 kJ/mol
→ C=N[C@H]1[C@@H](C)[C@@H]1O[C@@H]1OCNP1: barrier 205 ± 4 kJ/mol   ΔE -167 ± 4 kJ/mol
→ C/N=C1\[C@H]([C@H]2NP[C@@H](O)O2)[C@H]1C: barrier 218 ± 9 kJ/mol   ΔE -173 ± 4 kJ/mol